Calculated reaction energies (gas phase, electronic energies; products apart; closed-shell steps only; ±3 kJ/mol)

CC#CC(N)C(=O)NCc1ccco1
→ CC#C[C@H](N)C(=O)N1C[C@]12CC=CO2: ΔE = 151 kJ/mol
→ CC1=C=C(N)C(NCc2ccco2)O1: ΔE = 129 kJ/mol
→ C=NC(=O)C(N)C#CC.c1ccoc1: ΔE = 154 kJ/mol

* * *

CNC(=O)C(N)C(N)=O
→ CN1C(=O)[C@H](N)[C@@]1(N)O: ΔE = 129 kJ/mol
→ CNC(=O)C(N)C(=N)O: ΔE = 69 kJ/mol
→ CN.NC1C(=O)NC1=O: ΔE = 184 kJ/mol
→ CNC(=O)[C@H]1N[C@]1(N)O: ΔE = 162 kJ/mol
→ CNC(=O)CN.N=C=O: ΔE = 97 kJ/mol